Calculated reactions (gas phase, electronic energies; from a machine-learned potential, ±0.6 kcal/mol)

**C[C@H]1CN[C@@H](F)[C@H]1F**
→ C[C@H]1CN=C[C@H]1F.F: barrier 42.6 kcal/mol
→ C=N[C@@H](F)[C@@H](F)CC: barrier 112.4 kcal/mol